Loss of water: 9 computed examples (electronic energies, gas phase; products apart; closed-shell steps only; machine-learned potential)

(barrier, reaction energy; kJ/mol)
C=C=C1N=NCC1(O)S>>C=C=C1N=NCC1=S.O  169 ± 3  30 ± 3
C=C1ONCN(O)C1=C=O>>C=C1ONC=NC1=C=O.O  199 ± 9  -125 ± 3
CNCN(C=N)C(N)O>>CNCN(C=N)C=N.O  215 ± 3  43 ± 3
CNC(=C(F)F)C(C)CNO>>CNC(=C(F)F)C(C)C=N.O  257 ± 3  -106 ± 3
C[C@H]1O[C@@H](O)C[SiH2]1>>CC1OC=C[SiH2]1.O  261 ± 2  59 ± 2
NC(=O)ON1CC(O)CC1=O>>NC(=O)ON1CC=CC1=O.O  275 ± 3  61 ± 3
CCC(C)(C=N)CCO>>C=CC(C)(C=N)CC.O  295 ± 3  47 ± 3
C[C@H](Cl)C[C@@](C)(O)P>>C=C(P)CC(C)Cl.O  296 ± 2  58 ± 2
COC(C)=C=C=C(C)O>>C=C=C=C=C(C)OC.O  372 ± 2  106 ± 2